Lowest calculated barriers found (electronic energies, gas phase; products apart; closed-shell steps only; machine-learned potential)

N/C=C1/CC(F)=C(Cl)C(=O)O1

| product | reaction energy (kcal/mol) | barrier (kcal/mol) |
|---|---|---|
| N=C[C@@]12CC(F)=C(Cl)[C@]1(O)O2 | 28.5 ± 0.8 | 40.8 ± 0.8 |
| N[C@@H]1C(=O)C[C@]1(F)C(Cl)=C=O | 26.1 ± 0.8 | 55.4 ± 0.8 |
| N/C=C1\OC(=O)[C@]2(Cl)[C@H](F)[C@H]12 | 12.8 ± 0.8 | 64.6 ± 0.8 |
| N=C[C@@]12C[C@]1(F)[C@H](Cl)C(=O)O2 | 14.9 ± 0.8 | 68.2 ± 0.8 |
| N[C@@H]1[C@@H]2OC(=O)C(Cl)=C(F)[C@H]12 | 14.6 ± 0.8 | 69.3 ± 0.8 |
| N=CC(=O)C/C(F)=C(/Cl)C=O | 19.7 ± 0.8 | 73.4 ± 0.8 |
| N/C=C1/C=C(F)C(Cl)=C(O)O1 | 14.9 ± 0.8 | 88.9 ± 0.8 |

* * *

C=C(C#CC)/C(C)=C(\C)N

| product | reaction energy (kcal/mol) | barrier (kcal/mol) |
|---|---|---|
| C=C(N)/C(C)=C(\C)C#CC | -1.2 ± 0.7 | 34.9 ± 0.7 |
| C=C1/C(=C\C)C1(C)C(C)=N | 11.7 ± 0.7 | 58.9 ± 0.7 |
| C=C(C#CC)C(C)C(C)=N | -2.0 ± 0.7 | 65.4 ± 0.7 |

* * *

CC(O)=C=C(F)C(C)=C=O

| product | reaction energy (kcal/mol) | barrier (kcal/mol) |
|---|---|---|
| CC(=O)/C=C(/F)C(C)=C=O | -24.4 ± 0.7 | 40.3 ± 0.7 |
| C.CC(=C=O)C(F)=C=C=O | 5.1 ± 0.7 | 92.3 ± 0.7 |

* * *

C=C1C(C)=NC1O

| product | reaction energy (kcal/mol) | barrier (kcal/mol) |
|---|---|---|
| C=C=C(C)/N=C/O | 1.6 ± 0.5 | 30.6 ± 0.5 |
| C=C=C(C)/N=C\O | 2.8 ± 0.5 | 47.9 ± 0.5 |
| C=C(C=O)C(C)=N | -16.4 ± 0.5 | 55.9 ± 0.5 |

* * *

CC#CC(O)(Br)CC(C)(C)O

| product | reaction energy (kcal/mol) | barrier (kcal/mol) |
|---|---|---|
| Br.CC#CC(=O)CC(C)(C)O | 4.2 ± 0.8 | 26.7 ± 0.8 |
| Br.CC#C/C(O)=C/C(C)(C)O | 14.8 ± 0.8 | 33.0 ± 0.8 |
| C/C=C1/OC(C)(C)CC1(O)Br | -26.0 ± 0.8 | 58.4 ± 0.8 |
| C/C=C(\Br)C(=O)CC(C)(C)O | -27.7 ± 0.8 | 64.1 ± 0.8 |
| CC#CC(C)(O)Br.CC(C)=O | 8.2 ± 0.8 | 90.0 ± 0.8 |

* * *

C[C@@H]1ON[C@](N)(OC#CN)O1

| product | reaction energy (kcal/mol) | barrier (kcal/mol) |
|---|---|---|
| CC1ON=C(N)O1.NC=C=O | -22.4 ± 0.8 | 14.7 ± 0.8 |
| CC1ONC(=N)O1.NC=C=O | -16.1 ± 0.8 | 19.9 ± 0.8 |

* * *

C#CC1CP(S)C1(CC)CC

| product | reaction energy (kcal/mol) | barrier (kcal/mol) |
|---|---|---|
| C#CC(CP=S)C(CC)CC | 0.8 ± 0.8 | 56.0 ± 0.8 |
| C=C1SP2CC1C2(CC)CC | -28.6 ± 0.8 | 58.3 ± 0.8 |
| C#CC=C.CCC(CC)=PS | 27.3 ± 0.8 | 72.8 ± 2.1 |
| CC[C@]12[C@@H]3CP1S[C@@H]3C[C@@H]2C | -43.8 ± 0.8 | 76.9 ± 0.8 |

* * *

C=NCC(C)(N)Cl

| product | reaction energy (kcal/mol) | barrier (kcal/mol) |
|---|---|---|
| C=NCC(C)=N.Cl | 19.0 ± 0.5 | 21.0 ± 0.5 |
| C=NC.CC(=N)Cl | 21.1 ± 0.5 | 58.6 ± 0.5 |
| CC1(Cl)CNCN1 | -6.4 ± 0.5 | 60.6 ± 0.5 |
| C=C(N)Cl.C=NC | 30.6 ± 0.5 | 67.1 ± 0.5 |